Calculated start, saddle point and product (gas phase, no zero-point energy; ±2 kJ/mol)

COC1=C(N)C(N)C1 → C=C(OC)/C(N)=C/N (ring opening)

Start (Å)
C 2.38 0.75 1.14
O 1.27 1.40 0.53
C 0.38 0.53 -0.01
C -0.94 0.62 -0.21
N -1.95 1.55 -0.00
C -1.00 -0.66 -1.00
N -1.89 -1.66 -0.45
C 0.56 -0.77 -0.76
H 3.03 1.54 1.51
H 2.06 0.12 1.97
H 2.92 0.14 0.41
H -2.84 1.11 0.18
H -1.73 2.22 0.71
H -1.24 -0.52 -2.06
H -1.86 -2.51 -0.99
H -1.62 -1.88 0.50
H 0.85 -1.64 -0.17
H 1.16 -0.72 -1.67

Saddle point (Å), 116 kJ/mol above the start
C 2.58 1.13 0.61
O 1.26 1.45 0.20
C 0.46 0.37 -0.07
C -0.90 0.41 -0.11
N -1.80 1.31 0.47
C -1.25 -0.74 -0.89
N -2.38 -1.49 -0.56
C 0.86 -0.95 -0.44
H 3.02 2.06 0.97
H 2.58 0.39 1.41
H 3.18 0.76 -0.22
H -2.77 1.06 0.32
H -1.62 1.52 1.44
H -0.99 -0.77 -1.93
H -2.57 -2.28 -1.15
H -2.47 -1.72 0.42
H 0.60 -1.78 0.21
H 1.75 -1.12 -1.04

Product (Å), -32 kJ/mol from the start
C 2.49 1.38 0.36
O 1.09 1.25 0.25
C 0.62 0.01 -0.02
C -0.85 -0.02 -0.04
N -1.50 0.91 0.79
C -1.52 -0.85 -0.85
N -2.93 -0.94 -0.86
C 1.38 -1.08 -0.20
H 2.68 2.42 0.62
H 2.88 0.72 1.14
H 2.98 1.15 -0.58
H -2.50 0.79 0.88
H -1.05 1.09 1.67
H -0.99 -1.41 -1.60
H -3.27 -1.69 -1.44
H -3.33 -1.04 0.07
H 0.91 -2.04 -0.32
H 2.46 -1.03 -0.25

Bond lengths, start to saddle to product (Å; atoms in order): C6–C8 1.57, 2.16, 2.99


CNOC(=O)NF → C=N.O=C(O)NF

Start (Å)
C 0.31 -0.86 -1.68
N 1.07 -0.81 -0.44
O 0.75 0.44 0.20
C -0.35 0.37 0.98
O -0.96 -0.62 1.26
N -0.68 1.68 1.36
F -1.43 1.66 2.52
H 0.66 -0.08 -2.35
H 0.52 -1.83 -2.14
H -0.77 -0.76 -1.53
H 0.69 -1.50 0.19
H 0.14 2.24 1.56

Saddle point (Å), 165 kJ/mol above the start
C 0.17 -0.84 -1.60
N 1.29 -0.34 -1.00
O 0.95 -0.02 0.86
C -0.28 0.30 0.97
O -1.23 -0.37 0.53
N -0.49 1.59 1.48
F -1.76 1.71 2.03
H -0.21 -0.18 -2.38
H 0.15 -1.90 -1.82
H -0.67 -0.74 -0.73
H 1.87 -1.09 -0.62
H 0.16 1.80 2.23

Product (Å), -138 kJ/mol from the start
C 0.18 -1.58 -2.46
N 0.27 -0.92 -1.38
O 1.09 0.19 1.30
C 0.06 0.83 1.28
O -0.87 0.83 0.35
N -0.18 1.76 2.30
F -1.53 2.06 2.46
H -0.70 -1.45 -3.08
H 0.94 -2.28 -2.80
H -0.56 0.20 -0.36
H 1.13 -1.11 -0.86
H 0.12 1.39 3.20

Changing bonds at start, saddle and product (Å; atoms numbered as listed): C1–H10 1.09, 1.22, 2.85; N2–O3 1.44, 1.92, 3.01; O5–H10 2.80, 1.43, 1.00


OB(O)C1CN1 → C=[NH+]C=[B-](O)O (ring opening)

Start (Å)
C 1.29 -0.16 0.49
N 0.21 0.06 1.44
C 0.06 0.56 0.05
B -1.02 -0.23 -0.77
O -1.59 -1.31 -0.20
O -1.39 0.09 -2.04
H 1.43 -1.20 0.19
H 2.20 0.41 0.60
H 0.45 0.82 2.06
H 0.20 1.63 -0.09
H -1.29 -1.37 0.71
H -0.93 0.86 -2.39

Saddle point (Å), 188 kJ/mol above the start
C 1.36 -0.48 0.71
N 0.36 0.27 1.30
C -0.18 0.82 0.16
B -0.95 -0.11 -0.82
O -1.43 -1.33 -0.47
O -1.27 0.30 -2.09
H 1.45 -1.54 0.92
H 2.05 -0.01 0.02
H 0.45 0.74 2.19
H -0.08 1.89 -0.00
H -1.22 -1.53 0.45
H -0.89 1.15 -2.31

Product (Å), 72 kJ/mol from the start
C 1.05 -0.96 1.21
N 0.45 0.23 1.14
C -0.23 0.86 0.15
B -0.72 0.19 -1.15
O -0.78 -1.16 -1.34
O -1.16 0.94 -2.21
H 1.52 -1.22 2.13
H 1.16 -1.56 0.32
H 0.53 0.77 1.99
H -0.50 1.87 0.42
H -0.64 -1.66 -0.53
H -1.04 1.87 -2.07

Bond lengths, start to saddle to product (Å; atoms in order): C1–C3 1.49, 2.09, 2.46